Loss of acetaldehyde, calculated barrier (gas phase, electronic energies; closed-shell steps only; ±2 kJ/mol)

(barrier; kJ/mol)
- CC(O)CC[BH-]1[NH2+]S1 → CC=O.CC[BH-]1[NH2+]S1: 377
- C=CC(=N)[C@](N)(S)[C@@H](C)O → C=C/C(N)=C(\N)S.CC=O: 172
- CC(Br)OCC#N → CC=O.N#CCBr: 289
- CC(O)SC(O)O → CC=O.OC(O)S: 196
- C=C(C(=O)OCC)C(C)C → CC(=C=O)C(C)C.CC=O: 287
- C=COC(S)CS → CC=O.S=CCS: 151